Isomers, calculated energies in kcal/mol (electronic energies, gas phase; best shapes found; ±0.6 kcal/mol)

NC1C=CS[SiH2]1 < C1S[SiH2][C@H]2N[C@@H]12 < N/C=C/C1[SiH2]S1 < C1=C[NH2+][SiH-]SC1 < N/C([SiH3])=C/C=S < N[C@H]1[SiH2][C@H]1C=S
0.0, 9.5, 14.6, 16.9, 23.4, 45.2

CC1(CCCN)CNC(=N)S1 < C[C@]1(CN)CC[C@@H](N)C(=N)S1 < C/C(=C/N)CCC(N)C(N)=S < C/C(=C/CC(N)C(N)=S)CN < C=C(CN)CCC(N)C(N)=S < CC(CN)(CCCN)SC#N < C/C(=C\N)CCC(N)C(=N)S
0.0, 0.8, 4.1, 9.2, 11.0, 11.3, 17.6

NC1=NCONCC1 < N=C1CCNOCN1 < NC1=CCNOCN1 < C=N/C(N)=C\CNO < C=NC(=N)CC[NH2+][O-]
0.0, 1.5, 7.7, 20.8, 28.5

CCCC(=C=S)CC < CCC#CSCCC < CCC1[C]SCCC1
0.0, 12.6, 25.3

CC(C)C#CC1(S)CCSS1 < CC(C)C1=C=C(S)SSCC1 < CCSSC(=S)C#CC(C)C < CC(C)C1CCSSC2=C1S2 < CCSSC1=C([C@H]2C[C@@H]2C)S1
0.0, 1.2, 2.1, 13.2, 29.5

O=C1OCC/C1=C/CS < C=CC1=C(OS)OCC1 < C=CC1CC[O+]=C1O[S-]
0.0, 43.4, 52.2

C=NC/C(C)=N\C(=N)O < CC1=NC(=O)NN(C)C1 < CC1=NC(O)=NN(C)C1 < CC1=CN(C)NC(O)=N1 < CC1=[NH+]C([O-])=NN(C)C1
0.0, 2.1, 3.6, 10.8, 24.6

CCC1(C=S)CCCN1C < C=CCC(CC)(CS)N=C < C=CCC(C=S)(CC)NC < C=CC[C@]1(CC)[C@@H](S)N1C
0.0, 10.5, 12.9, 23.0

CP(N)C1CC[SiH2]C1 < C=C(CC)P(C)N[SiH3] < C=C(CC[SiH3])P(C)N < CP1NC1(C)CC[SiH3]
0.0, 6.7, 21.5, 30.1

CN[C@]1(O)NOC(=O)[C@@H]1Cl < CN[C@]1(O)NO[C@@H](Cl)C1=O < CN[C@]1(O)NO[C@@]2(Cl)O[C@@H]12 < C/N=C(\O)[C@@H]1O[C@]1(Cl)ON
0.0, 17.0, 37.2, 42.0